Lowest calculated barriers found (electronic energies, gas phase; reactants and products apart)

{"reactant": "Br[C@]12C[C@H]1S2", "reactions_kcal_mol": [{"product": "C=CC(=S)Br", "reaction_energy": -31.9, "barrier": 29.8, "error": 0.4}, {"product": "C=C(Br)C=S", "reaction_energy": -28.1, "barrier": 31.3, "error": 2.0}]}


{"reactant": "C[C@H]1/C(=C(\\O)Br)N(F)S[C@H]1O", "reactions_kcal_mol": [{"product": "C[C@H]1C([C@](O)(F)Br)=NS[C@H]1O", "reaction_energy": -61.7, "barrier": 16.7, "error": 0.8, "type": "[1,3] shift of a group"}, {"product": "C[C@@H](/C(=N\\F)C(=O)Br)[C@H](O)S", "reaction_energy": -15.9, "barrier": 46.7, "error": 2.1}, {"product": "Br.C[C@H]1C(=C=O)N(F)S[C@H]1O", "reaction_energy": 11.4, "barrier": 48.2, "error": 0.8, "type": "loss of hydrogen bromide"}, {"product": "CC(C=O)/C(=C(\\O)Br)N(F)S", "reaction_energy": 13.4, "barrier": 52.4, "error": 0.8}]}


{"reactant": "C=C(S)S.CCOP(C)C", "reactions_kcal_mol": [{"product": "CCOCC(S)(S)P(C)C", "reaction_energy": -5.9, "barrier": 52.6, "error": 0.7}, {"product": "CCC(S)(S)COP(C)C", "reaction_energy": -23.9, "barrier": 74.8, "error": 0.7}]}